Calculated reaction energies (gas phase, electronic energies; products apart; ±1.8 kJ/mol)

From COC(=O)CB(C)C
→ C=C(OC)OB(C)C: reaction energy -10 kJ/mol
→ C=C=O.COB(C)C: reaction energy +40 kJ/mol
→ COC1(C)CB(C)O1: reaction energy -20 kJ/mol
From CB(C)CO
→ C.CB1CO1: reaction energy +9 kJ/mol
→ C.CB=CO: reaction energy +222 kJ/mol
→ C.C=BCO: reaction energy +202 kJ/mol
→ C=[B-](C)[OH+]C: reaction energy +128 kJ/mol
→ C=O.CBC: reaction energy +112 kJ/mol
→ CB(C)C=O.[H][H]: reaction energy +133 kJ/mol
From CB(C)CC=O
→ C=COB(C)C: reaction energy -87 kJ/mol
→ C[BH-](C)CC#[O+]: reaction energy +119 kJ/mol
→ CB1CC(C)O1: reaction energy -96 kJ/mol
→ CB(C)/C=C\O: reaction energy +10 kJ/mol
→ CB(C)/C=C/O: reaction energy +6 kJ/mol
From CB(C)COC(F)(F)F
→ CCB(C)F.O=C(F)F: reaction energy -134 kJ/mol
→ CCB(C)OC(F)(F)F: reaction energy -155 kJ/mol
→ CB1CC1.OC(F)(F)F: reaction energy +149 kJ/mol